Partners for C=C/C=C/CF: lowest calculated barriers found (gas phase, electronic energies; relative to the pair in contact; products in contact; ±2 kJ/mol)

| partner | products | barrier (kJ/mol) | reaction energy (kJ/mol) |
|---|---|---|---|
| protonated formaldehyde | C=C[CH+]C=C.C=O.F | 6 | -25 |
| acetylium | C=C[CH+]C(CF)C(C)=O | 20 | 17 |
| cyanomethanide | N#CCC[CH-]/C=C/CF | 21 | -94 |
| ammonium | C=C[CH+]C=C.F.N | 76 | 62 |
| chloride | C=C/C=C/CCl.[F-] | 116 | 91 |